Computed reactions, easiest found (gas phase, electronic energies; products apart; machine-learned potential, ±2 kJ/mol)

product, barrier, reaction energy (kJ/mol)

CC(C)=C(O)NCN
C=N.CC(C)C(=N)O	174	32
CC(C)=C=NCN.O	284	97